Easiest reactions found, calculated (electronic energies, gas phase; reactants and products apart; closed-shell steps only)

reaction, barrier, reaction energy (kcal/mol)
CCC(CC)=C(C)CF -> C=C(C)C(F)(CC)CC | 58.6 ± 0.6 | -5.8 ± 0.6
CCC(CC)=C(C)CF -> CCC1(C(C)CF)CC1 | 83.5 ± 2.1 | 7.1 ± 0.6
C[C@H](N)[C@@H](C#N)/C(F)=C/O -> CC=N.N#C/C=C(\F)CO | 49.5 ± 0.8 | 20.1 ± 0.7
C[C@H](N)[C@@H](C#N)/C(F)=C/O -> CC=N.N=C=C/C(F)=C/O | 50.8 ± 0.7 | 42.4 ± 0.7
C[C@H](N)[C@@H](C#N)/C(F)=C/O -> C[C@H](N)[C@@H](C#[NH+])/C(F)=C/[O-] | 61.8 ± 0.7 | 56.5 ± 0.7
C[C@H](N)[C@@H](C#N)/C(F)=C/O -> C[C@@H]1NC(=N)[C@H]1/C(F)=C/O | 88.8 ± 0.7 | 9.9 ± 0.7
C[C@H](N)[C@@H](C#N)/C(F)=C/O -> C.N#CC(=C\N)/C(F)=C/O | 98.5 ± 0.7 | 7.3 ± 0.7
C=CC(C)C#CN(C)C -> C[C@H]1C2=C(N(C)C)C[C@H]21 | 56.0 ± 0.7 | 28.3 ± 0.7
C=CC(C)C#CN(C)C -> C=C/C(C)=C\[C]N(C)C | 59.3 ± 0.7 | 5.7 ± 0.6
C=CC(C)C#CN(C)C -> C[C@H]1C2=C(N(C)C)C[C@@H]21 | 66.3 ± 2.1 | 29.5 ± 0.7
C=CC(C)C#CN(C)C -> C#C.CC=C=CN(C)C | 71.6 ± 0.7 | 34.7 ± 0.7
C=CC(C)C#CN(C)C -> C=C/C=C(/C)[C]N(C)C | 74.5 ± 0.7 | 4.9 ± 0.6
C=CC(C)C#CN(C)C -> C=C1[C@H](C)[C@@H]1[C]N(C)C | 79.6 ± 0.6 | 28.6 ± 0.7
CC(O)=C=CC=O -> CC(=O)/C=C\C=O | 46.5 ± 0.3 | -20.6 ± 0.3
CC(O)=C=CC=O -> C=C(O)/C=C\C=O | 55.9 ± 0.3 | -15.8 ± 0.3
CC(O)=C=CC=O -> O[C@]12C[C@H]1C=CO2 | 56.4 ± 0.3 | -3.5 ± 0.3
CC(O)=C=CC=O -> O/C=C\C1=C(O)C1 | 60.3 ± 0.3 | 26.3 ± 0.3
CC(O)=C=CC=O -> C=C=C=CC=O.O | 85.1 ± 0.3 | 23.8 ± 0.3
CC(O)=C=CC=O -> C.O=C=C=CC=O | 96.5 ± 0.3 | 20.6 ± 0.3
O=C1[C@H]2S[C@@]12Cl -> O=C=C(Cl)C=S | 29.9 ± 2.0 | -31.9 ± 0.4
O=C1[C@H]2S[C@@]12Cl -> O=C=CC(=S)Cl | 30.8 ± 2.0 | -43.1 ± 0.4
O=C1[C@H]2S[C@@]12Cl -> O=C(Cl)C1=CS1 | 39.6 ± 2.1 | -9.5 ± 0.5
BrC1=N[C@H]2C[C@@H]12.CCSCN=O -> CCS/C=N/O[C@]1(Br)N[C@H]2C[C@H]21 | 21.7 ± 0.8 | -34.8 ± 0.8
BrC1=N[C@H]2C[C@@H]12.CCSCN=O -> CCSCN([O-])C1=[N+]=C(Br)CC1 | 44.0 ± 0.9 | -78.2 ± 0.8
CCC1(Cl)C=C1 -> CCC1=CC1Cl | 25.1 ± 0.4 | -3.0 ± 0.4
C=C(/C=C(/C)F)CC -> CCC1=CC(C)(F)C1 | 52.2 ± 0.6 | 6.7 ± 0.6
C=C(/C=C(/C)F)CC -> CCC1=C(C(C)F)C1 | 74.0 ± 0.6 | 32.2 ± 0.6
C=C(/C=C(/C)F)CC -> C=C=CC(=C)CC.F | 74.0 ± 0.6 | 26.9 ± 0.6
C=C(/C=C(/C)F)CC -> C/C(F)=C/C1(C)CC1 | 76.9 ± 2.1 | 9.2 ± 0.6